Isomers by computed energy, kcal/mol (electronic energies, gas phase; best shapes found; ±0.5 kcal/mol)

C=C(N)C(Cl)(OC)OO < C[C@]1(OCl)OO[C@]1(C)N < C=C(N)C(C)(OO)OCl
0, 27, 28

BNC#C/C(Br)=C/Cl < B/N=C\C1=C(Br)C1Cl < Cl/C=C(\Br)C1[BH-]2[NH+]=C21
0, 16, 23

C=C(CBr)C(=O)Cl < C=C(CCl)C(=O)Br < O=C/C(=C/Cl)CBr < O=C/C(=C/Br)CCl ≈ O=C=C(CCl)CBr < OC1=C(CBr)C1Cl < OC1=C(CCl)C1Br
0, 1, 8, 10, 10, 45, 46

CC(=O)C(=C=O)CC1CCC1 < O=C/C=C(\C=O)CC1CCC1 < O=C1[C@@H]([C@H]2CO2)C[C@@H]2CC[C@H]12 < O=C=C(CC=O)CC1CCC1 < O=C=C(CC1CCC1)C1CO1
0, 12, 14, 15, 37

C=CC(=O)OC < OC1=CCOC1 < CO/C=C/C=O < COCC=C=O < COCC#CO
0, 16, 17, 25, 57

CC1=C(CC(F)(F)F)C(=O)C1 < C=C(C)C(=C=O)CC(F)(F)F < C=C(C)C(=C=O)C(F)(F)CF < CC(C)=C1C(=O)C1C(F)(F)F
0, 4, 19, 30